Calculated reactions, lowest barriers found (gas phase, no zero-point energy; products apart; closed-shell steps only)

product, barrier, reaction energy (kJ/mol)

Reactions of C#CC(C)(S)C(=C)C
C#CC1(C)SC1(C)C	211 ± 2	-32 ± 2
C=C(C)C1(C)SC1=C	252 ± 2	-62 ± 2
C#CC.C=C=C(C)S	294 ± 2	136 ± 2
CC1=CC[C-]2[SH+]C12C	298 ± 2	90 ± 2


Reactions of CN1C=C(C=O)C(C)(N)O1
CC(=[NH2+])/C(C=O)=C\N(C)[O-]	52 ± 3	-20 ± 3  (ring opening)
C/N=C\C(N)(C=O)C(C)=O	238 ± 3	-85 ± 3
C=N/C=C(/C=O)C(C)(N)O	252 ± 3	-84 ± 3
CN1C=C2[C@@H](O)N[C@]2(C)O1	332 ± 3	167 ± 3


Reactions of N#CC1=C([O-])C=CC(=O)C1CC=O
N#Cc1c([O-])ccc(O)c1CC=O	204 ± 9	-43 ± 4
N#CC1(CC=O)C=C([O-])C=CC1=O	275 ± 5	67 ± 4  ([1,2] shift of a group)
N#CC1=C([O-])C=CC(=O)C1/C=C/O	295 ± 4	53 ± 4  ([1,3] hydrogen shift)


Reactions of C[C@H](CN)[C@@H](C)O
C/C=C(/C)CN.O	310 ± 2	63 ± 2  (loss of water)
C=C(C)C(C)O.N	325 ± 2	62 ± 2  (loss of ammonia)
C.CC(C=O)CN	387 ± 2	53 ± 2  (loss of methane)
CC=O.CCCN	392 ± 2	70 ± 2  (loss of acetaldehyde)
CC(O)C(C)(C)N	480 ± 2	-16 ± 2